Easiest reactions found, calculated (gas phase, electronic energies; reactants and products apart; ±0.6 kcal/mol)

Start: CO[C@@](C)(N)C[C@@H](C)O
1. CC(=N)CC(C)O.CO; activation energy 51.4 kcal/mol, energy change 16.1 kcal/mol
2. C=CCC(C)(N)OC.O; activation energy 70.9 kcal/mol, energy change 17.5 kcal/mol
3. CO/C(C)=C/C(C)O.N; activation energy 75.9 kcal/mol, energy change 19.6 kcal/mol
4. C.CC(=O)CC(C)=O.N; activation energy 81.4 kcal/mol, energy change 2.1 kcal/mol
5. CC(C)O.COC(C)=N; activation energy 91.7 kcal/mol, energy change 8.9 kcal/mol
6. C.COC(C)(N)CC=O; activation energy 92.3 kcal/mol, energy change 13.4 kcal/mol
7. CC=O.COC(C)(C)N; activation energy 95.4 kcal/mol, energy change 14.6 kcal/mol
Start: CC1=CC1(O)S.COB(C)OC
1. C.COB(OC)SC1(O)C=C1C; activation energy 52.3 kcal/mol, energy change -17.1 kcal/mol
2. COB(C)OC[C@@H]1[C@@H](C)[C@@]1(O)S; activation energy 79.1 kcal/mol, energy change -44.9 kcal/mol
Start: C[C@@H](C[C@@H]1[SiH2][C@@H]1N)ON
1. C[C@H](O)C[C@@H](C=N)[SiH2]N; activation energy 26.1 kcal/mol, energy change -86.3 kcal/mol
2. CC(CC[SiH2]C=N)ON; activation energy 85.0 kcal/mol, energy change -17.4 kcal/mol